Lowest calculated barriers found (gas phase, electronic energies; products apart; closed-shell steps only; from a machine-learned potential)

**CC(C)(C)C1CCN1**
* C=CC(C)(C)C.C=N, barrier 59.7 ± 2.1 kcal/mol; ΔE = 16.0 ± 0.6 kcal/mol  (retro-[2+2] cycloaddition)
* C=C.CC(C)(C)C=N, barrier 66.8 ± 2.1 kcal/mol; ΔE = 12.3 ± 0.6 kcal/mol  (retro-[2+2] cycloaddition)
* C1=NCC1.CC(C)C, barrier 104.6 ± 0.6 kcal/mol; ΔE = 22.2 ± 0.6 kcal/mol
* C1=CNC1.CC(C)C, barrier 114.8 ± 0.6 kcal/mol; ΔE = 31.0 ± 0.6 kcal/mol